Computed reactions, easiest found (electronic energies, gas phase; reactants and products apart; closed-shell steps only; machine-learned potential)

reactant: CC(=O)O.COC(=O)CF
product: COC(O)(CF)OC(C)=O
barrier: 13.4 ± 0.7 kcal/mol
reaction energy: 1.6 ± 0.7 kcal/mol

reactant: CC(=O)O.COC(=O)CF
product: CO/C(=C\F)OC(C)(O)O
barrier: 49.0 ± 0.7 kcal/mol
reaction energy: 32.4 ± 0.7 kcal/mol

reactant: CC(=O)O.COC(=O)CF
product: CO.O=C(O)CC(=O)CF
barrier: 75.1 ± 0.7 kcal/mol
reaction energy: 14.0 ± 0.7 kcal/mol

reactant: CC(=O)O.COC(=O)CF
product: COC(=O)C(F)C(C)=O.O
barrier: 77.5 ± 0.7 kcal/mol
reaction energy: 11.6 ± 0.7 kcal/mol

reactant: CC(=O)O.COC(=O)CF
product: CC(=O)CF.COC(=O)O
barrier: 97.5 ± 0.8 kcal/mol
reaction energy: 5.3 ± 0.7 kcal/mol

---

reactant: NC#CCS
product: N[C]C1CS1
barrier: 46.0 ± 0.4 kcal/mol
reaction energy: 6.7 ± 0.4 kcal/mol

reactant: NC#CCS
product: C=C=C(N)S
barrier: 57.2 ± 2.0 kcal/mol
reaction energy: -4.1 ± 0.3 kcal/mol

reactant: NC#CCS
product: C=C=C=N.S
barrier: 60.6 ± 0.4 kcal/mol
reaction energy: 21.6 ± 0.3 kcal/mol

reactant: NC#CCS
product: N/C=C1\CS1
barrier: 61.0 ± 2.0 kcal/mol
reaction energy: -10.6 ± 0.3 kcal/mol

reactant: NC#CCS
product: N=C=CCS
barrier: 73.6 ± 0.3 kcal/mol
reaction energy: -12.4 ± 0.3 kcal/mol

---

reactant: O=C1C=N/C(=C/O)C1
product: O=CC1CC(=O)C=N1
barrier: 69.3 ± 0.6 kcal/mol
reaction energy: -1.9 ± 0.6 kcal/mol

---

reactant: CC(=O)OC(=O)CC1CCC1.NO
product: CC(=O)OC(O)(CC1CCC1)NO
barrier: 27.3 ± 0.9 kcal/mol
reaction energy: -10.5 ± 0.9 kcal/mol

reactant: CC(=O)OC(=O)CC1CCC1.NO
product: C.O=C(CC1CCC1)OC(=O)NO
barrier: 77.7 ± 0.9 kcal/mol
reaction energy: -5.8 ± 0.9 kcal/mol

---

reactant: C#[N+][O-].FCC(F)F
product: O/N=C\C(F)C(F)F
barrier: 53.1 ± 0.6 kcal/mol
reaction energy: -32.4 ± 0.6 kcal/mol

reactant: C#[N+][O-].FCC(F)F
product: O/N=C\C(F)(F)CF
barrier: 53.9 ± 0.7 kcal/mol
reaction energy: -30.7 ± 0.6 kcal/mol

reactant: C#[N+][O-].FCC(F)F
product: FCC(F)F.[C-]#[N+]O
barrier: 72.4 ± 0.6 kcal/mol
reaction energy: 14.7 ± 0.6 kcal/mol

reactant: C#[N+][O-].FCC(F)F
product: [O-]/[N+](=C/F)CC(F)F
barrier: 78.8 ± 0.6 kcal/mol
reaction energy: -13.2 ± 0.6 kcal/mol

---

reactant: CP(C)C.OCCF
product: CP(C)(C)(F)CCO
barrier: 35.5 ± 0.6 kcal/mol
reaction energy: -21.7 ± 0.6 kcal/mol